Computed reactions, easiest found (gas phase, no zero-point energy; reactants and products apart; closed-shell steps only)

product, barrier, reaction energy (eV)

Start: CO/C=C/N(C=O)C(C)=O
C=C(O)N(C=O)/C=C/OC	2.97 ± 0.03	+0.91 ± 0.03
C=C=O.COC/C=N/C=O	3.13 ± 0.03	+1.86 ± 0.03
CC=O.CO/C=C/N=C=O	3.59 ± 0.03	+0.99 ± 0.03
C#COC.C/C(O)=N\C=O	3.63 ± 0.03	+2.35 ± 0.03

---

Start: C#CNOC=O.C/C(C#N)=N\O
C/C([C]/N=C\C#N)=N\O.O=CO	1.08 ± 0.04	-1.75 ± 0.04
CC(C#N)(/C=C/NOC=O)N=O	1.55 ± 0.04	-1.25 ± 0.04
CC1=C=NC=C(NOC=O)N1O	2.06 ± 0.04	+0.08 ± 0.04
C/C(C#N)=N\O/C=C/NOC=O	2.19 ± 0.04	-1.51 ± 0.04
CC(=C=NC#CNOC=O)NO	3.27 ± 0.04	+1.05 ± 0.04

---

Start: C=C(C)[C@](Cl)(C(C)C)[C@@H](O)F
CC(C)=C(Cl)C(C)C.O=CF	1.67 ± 0.03	+0.27 ± 0.03
C=C(C)C(Cl)(C=O)C(C)C.F	2.17 ± 0.03	+0.45 ± 0.03
C=C(C)C(=C(C)C)C(O)F.Cl	2.30 ± 0.03	+0.67 ± 0.03
C=CC.CC(C)=C(Cl)C(O)F	2.69 ± 0.03	+1.06 ± 0.03
C=C(C)[C@@](O)(C(C)C)[C@@H](F)Cl	2.97 ± 0.03	+0.48 ± 0.03
CC(C)[C@@]1(Cl)[C@@H](C)CO[C@H]1F	3.38 ± 0.03	-0.43 ± 0.03
C=C(C)C(Cl)C(C)C.O=CF	4.01 ± 0.03	+0.35 ± 0.03

---

Start: C=CCCN(C)CN
C=CCCNC.C=N	2.37 ± 0.03	+0.87 ± 0.02
CN1CCCCNC1	2.75 ± 0.02	-0.50 ± 0.03
CN(CN)CC1CC1	3.29 ± 0.09	+0.23 ± 0.02
CC1CCN(CN)C1	4.04 ± 0.03	-0.88 ± 0.02

---

Start: C#CC(N)SN.NC1=CCC=N1
NS[C@H](N)C1=C[C@@H]2C[C@H]1C(N)=N2	0.82 ± 0.04	-2.02 ± 0.04
N=C1N=CC[C@H]1/C=C/[C@@H](N)SN	1.06 ± 0.04	-1.82 ± 0.04
C#C[C@H](N[C@]1(N)CCC=N1)SN	2.09 ± 0.04	-0.69 ± 0.04

---

Start: C#CO[Si@H]1C(=C)OCC[C@@H]1C
C#CO[Si@@H](C(C)=O)[C@@H](C)C=C	2.58 ± 0.03	+0.06 ± 0.03

---

Start: C=CNN=C=C(N)O
C=CN/N=C/C(N)=O	0.58 ± 0.02	-2.08 ± 0.02
C=CN.N#CC(N)=O	0.66 ± 0.02	-2.29 ± 0.02
C=CN.N#CC(=N)O	0.96 ± 0.02	-1.79 ± 0.02
C=CN/N=C/C(=N)O	1.09 ± 0.02	-1.58 ± 0.02
C=CNN=C=C=N.O	2.68 ± 0.02	+0.83 ± 0.02

---

Start: C=CC(=C)C(O)Br
Br.C=CC(=C)C=O	1.21 ± 0.02	+0.41 ± 0.02
OC(Br)C1=CCC1	1.91 ± 0.02	+0.35 ± 0.02
C=C=CC.O=CBr	2.27 ± 0.02	+1.09 ± 0.02
C=C1CCOC1Br	3.41 ± 0.02	-0.35 ± 0.02

---

Start: CN(N)C(C)(C)CN=O
C=NO.C[C-](C)[N+](C)=N	1.26 ± 0.03	+0.76 ± 0.03
C=C(C)N(C)N.C=NO	1.58 ± 0.03	+0.28 ± 0.03
CN(N)C(C)(C)/C=N/O	2.65 ± 0.03	-0.68 ± 0.03
C=NC(C)(C)CN=O.N	2.94 ± 0.09	-0.43 ± 0.03
C=C(C)CN=O.CNN	3.28 ± 0.03	+0.91 ± 0.03

---

Start: C=C1NC1CBr.C=CC(C)C=C
C=C/C(C)=C\C[C@]1(C)N[C@H]1CBr	1.42 ± 0.04	-1.83 ± 0.04
C=C[C@H](C)[C@@H](C)N1C(=C)[C@H]1CBr	2.25 ± 0.04	-1.11 ± 0.04

---

Start: N#COC1CN1
C1=NC1.N=C=O	1.05 ± 0.02	-0.02 ± 0.02
N=CCN=C=O	1.92 ± 0.02	-1.85 ± 0.02
N#CNCC=O	2.03 ± 0.02	-1.33 ± 0.02
C=CNN=C=O	2.29 ± 0.02	-0.42 ± 0.02
C/N=C/OC#N	2.58 ± 0.02	-0.68 ± 0.02
C=NCOC#N	3.39 ± 0.02	-0.47 ± 0.02

---

Start: CC(C=C=O)CNP
CC1C=C(O)N(P)C1	1.66 ± 0.02	-0.46 ± 0.02
CC1CC(=O)N(P)C1	1.96 ± 0.02	-1.61 ± 0.02
C[C@H]1[C@H](C=O)[C@@H]1NP	2.06 ± 0.03	+0.04 ± 0.02
C/C=C/C=O.C=NP	2.69 ± 0.03	+0.96 ± 0.02
CC(=O)/C=C/CNP	3.54 ± 0.03	-0.30 ± 0.02